Calculated reaction path (gas phase, electronic energies; from a machine-learned potential, ±0.7 kcal/mol)

C[C@@]12CCC(=S)N[C@@H]1C2 → C[C@@]12CCC(S)=N[C@@H]1C2 ([1,3] hydrogen shift)

Reactant (Å):
C 1.86 1.30 -0.50
C 0.78 0.34 -0.08
C -0.24 0.89 0.88
C -1.38 -0.08 1.18
C -2.01 -0.67 -0.05
S -3.61 -1.07 -0.13
N -1.17 -0.88 -1.08
C 0.23 -0.59 -1.11
C 1.14 -1.13 -0.02
H 2.47 1.60 0.35
H 1.42 2.21 -0.93
H 2.52 0.86 -1.25
H -0.65 1.80 0.44
H 0.25 1.18 1.82
H -1.02 -0.91 1.79
H -2.16 0.40 1.75
H -1.58 -1.33 -1.89
H 0.62 -0.54 -2.12
H 0.68 -1.75 0.73
H 2.14 -1.41 -0.31

Transition state (Å), 36 kcal/mol above it:
C 1.89 1.30 -0.51
C 0.81 0.34 -0.09
C -0.18 0.91 0.90
C -1.36 -0.03 1.20
C -1.88 -0.66 -0.04
S -3.47 -1.23 -0.37
N -1.15 -0.89 -1.09
C 0.25 -0.58 -1.14
C 1.15 -1.13 -0.06
H 2.51 1.58 0.34
H 1.46 2.21 -0.93
H 2.54 0.85 -1.26
H -0.57 1.84 0.48
H 0.33 1.17 1.83
H -1.05 -0.83 1.87
H -2.16 0.51 1.71
H -2.33 -1.42 -1.57
H 0.64 -0.51 -2.15
H 0.68 -1.76 0.68
H 2.16 -1.41 -0.34

Product (Å), at +9 kcal/mol:
C 1.95 1.36 -0.41
C 0.87 0.38 -0.06
C -0.19 0.90 0.88
C -1.34 -0.09 1.08
C -1.75 -0.71 -0.23
S -3.45 -1.17 -0.30
N -1.00 -0.92 -1.23
C 0.38 -0.54 -1.14
C 1.24 -1.08 -0.02
H 2.54 1.64 0.47
H 1.52 2.28 -0.82
H 2.63 0.95 -1.15
H -0.59 1.82 0.45
H 0.25 1.15 1.84
H -1.04 -0.89 1.76
H -2.19 0.41 1.54
H -3.37 -1.70 -1.52
H 0.85 -0.46 -2.11
H 0.74 -1.73 0.69
H 2.26 -1.35 -0.25

Changing bonds at start, saddle and product (Å; atoms numbered as listed): N7–H17 1.01, 1.38, 2.52; S6–H17 2.69, 1.66, 1.34


C[C@@]12CC[C@@](OC(=S)Cl)(C1)[SiH2]2 → CC1([SiH2-])CC/C(=[O+]\C(=S)Cl)C1 (ring opening)

Reactant (Å):
C -0.96 0.50 -2.48
C -0.32 0.02 -1.21
C 1.17 0.39 -1.02
C 1.45 0.05 0.47
C 0.07 -0.44 0.92
O -0.10 -0.78 2.30
C -0.08 0.05 3.32
S -0.19 -0.46 4.85
Cl 0.05 1.75 2.94
C -0.90 0.50 0.16
Si -0.38 -1.70 -0.43
H -0.91 1.59 -2.54
H -2.01 0.21 -2.54
H -0.45 0.10 -3.35
H 1.30 1.45 -1.21
H 1.82 -0.16 -1.70
H 2.22 -0.72 0.60
H 1.76 0.93 1.02
H -0.76 1.57 0.34
H -1.95 0.24 0.31
H 0.61 -2.74 -0.80
H -1.73 -2.26 -0.27

Transition state (Å), 53 kcal/mol above it:
C -0.90 0.38 -2.30
C -0.30 -0.25 -1.04
C 1.15 0.24 -0.79
C 1.42 -0.01 0.70
C 0.05 0.12 1.26
O -0.23 -0.09 2.59
C 0.09 0.81 3.53
S 0.04 0.50 5.10
Cl 0.51 2.37 2.87
C -1.03 0.17 0.25
Si -0.34 -2.13 -1.20
H -0.88 1.47 -2.21
H -1.94 0.08 -2.44
H -0.34 0.10 -3.19
H 1.19 1.31 -0.99
H 1.88 -0.24 -1.45
H 1.83 -1.01 0.88
H 2.13 0.71 1.12
H -1.42 1.19 0.14
H -1.88 -0.47 0.51
H 0.42 -2.57 -2.40
H -1.74 -2.61 -1.28

Product (Å), at +52 kcal/mol:
C -0.99 0.23 -2.33
C -0.34 -0.26 -1.04
C 1.08 0.32 -0.85
C 1.35 0.22 0.65
C -0.00 0.48 1.21
O -0.32 0.15 2.52
C 0.27 0.73 3.57
S 0.19 0.13 5.06
Cl 1.06 2.24 3.20
C -1.09 0.23 0.22
Si -0.27 -2.15 -1.07
H -1.04 1.32 -2.33
H -2.00 -0.15 -2.45
H -0.41 -0.07 -3.21
H 1.08 1.37 -1.16
H 1.84 -0.20 -1.45
H 1.68 -0.79 0.93
H 2.12 0.92 1.00
H -1.63 1.16 -0.01
H -1.83 -0.47 0.61
H 0.59 -2.62 -2.19
H -1.63 -2.72 -1.20

Changing bonds at start, saddle and product (Å; atoms numbered as listed): C5–Si11 1.90, 3.36, 3.50


C[C@@H]1CS[C@@H]2CCC[C@@]21C → C[C@H](CS)[C@]1(C)C=CCC1

Reactant (Å):
C -0.28 -2.34 0.84
C 0.48 -1.41 -0.10
C 1.87 -1.08 0.43
S 2.47 0.29 -0.58
C 0.80 0.90 -1.02
C 0.49 2.31 -0.46
C -0.72 2.14 0.47
C -0.65 0.67 0.90
C -0.23 -0.07 -0.38
C -1.42 -0.27 -1.30
H -1.24 -2.63 0.42
H -0.46 -1.86 1.80
H 0.29 -3.25 1.02
H 0.61 -1.91 -1.06
H 1.83 -0.79 1.49
H 2.55 -1.92 0.33
H 0.73 0.87 -2.10
H 0.29 3.02 -1.26
H 1.35 2.68 0.09
H -1.65 2.33 -0.06
H -0.68 2.82 1.32
H 0.11 0.56 1.67
H -1.59 0.30 1.30
H -2.18 -0.90 -0.84
H -1.89 0.68 -1.56
H -1.10 -0.75 -2.24

Transition state (Å), 72 kcal/mol above it:
C -0.18 -2.34 0.69
C 0.54 -1.28 -0.13
C 1.86 -0.89 0.55
S 2.74 0.41 -0.37
C 0.38 0.99 -1.24
C 0.34 2.25 -0.64
C -0.65 2.23 0.51
C -0.70 0.74 0.88
C -0.33 -0.04 -0.40
C -1.59 -0.40 -1.19
H -1.05 -2.74 0.18
H -0.51 -1.93 1.65
H 0.50 -3.17 0.91
H 0.80 -1.70 -1.11
H 1.68 -0.57 1.58
H 2.50 -1.77 0.61
H 0.72 0.77 -2.24
H 0.57 3.15 -1.19
H 1.50 1.73 -0.21
H -1.62 2.59 0.18
H -0.34 2.86 1.35
H 0.04 0.55 1.66
H -1.67 0.44 1.27
H -2.23 -1.06 -0.60
H -2.17 0.49 -1.44
H -1.34 -0.92 -2.12

Product (Å), at +22 kcal/mol:
C -0.07 -2.24 0.75
C 0.59 -1.17 -0.13
C 1.91 -0.77 0.54
S 3.23 -0.14 -0.54
C 0.27 1.17 -1.13
C -0.09 2.34 -0.61
C -1.03 2.18 0.55
C -0.92 0.67 0.87
C -0.37 -0.00 -0.41
C -1.53 -0.48 -1.30
H -1.01 -2.58 0.35
H -0.25 -1.86 1.76
H 0.59 -3.11 0.85
H 0.84 -1.63 -1.09
H 1.75 -0.05 1.35
H 2.36 -1.65 0.99
H 0.88 1.03 -2.01
H 0.19 3.31 -1.01
H 2.81 1.12 -0.61
H -2.04 2.45 0.26
H -0.77 2.80 1.41
H -0.21 0.54 1.69
H -1.86 0.24 1.19
H -2.11 -1.28 -0.82
H -2.21 0.35 -1.50
H -1.16 -0.85 -2.25

Bond lengths, start to saddle to product (Å; atoms in order): S4–C5 1.83, 2.59, 3.29; C6–H19 1.09, 1.34, 3.15; S4–H19 2.72, 1.82, 1.34